Isomers by computed energy, kcal/mol (electronic energies, gas phase; best shapes found; from a machine-learned potential)

isomer,energy
[O+]#CC1CCCC1,0.0
CCC/C=C/C#[O+],12.8 ± 0.3
[OH+]=C1C[C@@H]2C[C@H]1C2,14.0 ± 0.3
[O+]#CCC1CCC1,22.2 ± 0.3

---

isomer,energy
NC(O)OCN(S)C=O,0.0
N[C@H]1OCN(S)[C@@H](O)O1,6.7 ± 0.6
N=COCN(S)C(O)O,10.9 ± 0.6
N=COC(O)N(S)CO,13.8 ± 0.6